Hydrogen shift, calculated (gas phase, no zero-point energy; closed-shell steps only)

(barrier, reaction energy; kJ/mol)
C=NC1(F)CN(C)CCC1=S → C=NC1(F)C[NH+](C)CC=C1[S-]: 217 ± 3, 104 ± 3
Nc1ccc(CC(=O)CF)cc1 → NC1=CC/C(=C\C(=O)CF)C=C1: 374 ± 4, 109 ± 4
CC(=O)Cc1ccc(C)cc1 → CC(=O)/C=C1/C=CC(C)=CC1: 378 ± 2, 106 ± 2
O=C(Cc1ccc(F)cc1)CC1CC1 → O=C(/C=C1/C=CC(F)=CC1)CC1CC1: 380 ± 4, 109 ± 4
O=C(Cc1ccncc1)CC(F)F → O=C(/C=C1/C=CN=CC1)CC(F)F: 385 ± 4, 106 ± 4
C[C@@H](O)[C@H]([C@H](O)F)N1CCO1 → C[C@@H](O)[C@H]([C@H](O)F)N1[CH-]C[OH+]1: 415 ± 3, 378 ± 3